Isomers, calculated energies in kJ/mol (electronic energies, gas phase; best shapes found; from a machine-learned potential)

| isomer | energy |
|---|---|
| CC1CCC(O)=C1N | 0 |
| N[C@@]12C[C@@H]1CC[C@H]2O | 67 ± 2 |
| CCC(C)C(N)=C=O | 81 ± 2 |
| CC1CCC([O-])=C1[NH3+] | 104 ± 2 |

| isomer | energy |
|---|---|
| C=C(CC)CSC=O | 0 |
| C=C1CO[C@@H](S)[C@@H]1C | 29 ± 2 |
| C=C(CC)COC=S | 49 ± 2 |
| C=C(CO)CCC=S | 77 ± 2 |

| isomer | energy |
|---|---|
| CC(CF)N=C=S | 0 |
| CC(=S)C(=N)CF | 69 ± 2 |
| CC(=N)C(=S)CF | 70 ± 2 |
| CC1(CF)SC1=N | 77 ± 2 |
| CC1(CF)NC1=S | 133 ± 2 |
| CC1(CF)N=C1S | 149 ± 2 |

| isomer | energy |
|---|---|
| C[C@@H]1[C@@H](CF)[C@H](C)C(=O)[C@H]1N | 0 |
| CC1=C(O)[C@@H](N)[C@H](C)[C@H]1CF | 39 ± 3 |
| C[C@@H]1[C@@H](CF)[C@H](C)[C@@]2(O)N[C@@H]12 | 92 ± 3 |

| isomer | energy |
|---|---|
| N/C=C/c1ccc(F)cc1 | 0 |
| N=CCc1ccc(F)cc1 | 5 ± 3 |
| C/N=C/c1ccc(F)cc1 | 10 ± 3 |
| C=NCc1ccc(F)cc1 | 42 ± 3 |
| Fc1ccc(C2CN2)cc1 | 69 ± 3 |
| N=C/C=C1/C=CC(F)=CC1 | 116 ± 3 |
| C=[NH+][CH-]c1ccc(F)cc1 | 143 ± 3 |
| FC1C=CC(=C2CN2)C=C1 | 219 ± 3 |
| FC12C=CC(=CCN1)C=C2 | 297 ± 3 |

| isomer | energy |
|---|---|
| COC(=O)N(N)[SiH3] | 0 |
| COC(=O)NN[SiH3] | 12 ± 2 |
| COC1(O)NN1[SiH3] | 174 ± 2 |
| CO/C(O)=[N+](\[NH-])[SiH3] | 249 ± 2 |

| isomer | energy |
|---|---|
| CCC(C)/C(C)=N/C | 0 |
| C=C(CCCC)NC | 15 ± 2 |
| CN[C@@]1(C)CC[C@H]1C | 44 ± 2 |
| C=CCC[C-](C)[NH2+]C | 302 ± 2 |

| isomer | energy |
|---|---|
| CC1OCOC1(C)C | 0 |
| C[C@@H]1COCO[C@H]1C | 4 ± 1 |
| CC[C@@H]1OCO[C@H]1C | 14 ± 1 |
| C=C(C)C(C)OCO | 51 ± 1 |
| C=COCOCCC | 109 ± 1 |

| isomer | energy |
|---|---|
| O=C1CCC(=O)SC1 | 0 |
| O=C1CCC(O)=CS1 | 35 ± 2 |
| O=C1CC=C(O)CS1 | 42 ± 2 |
| O=C1CC=C(O)SC1 | 65 ± 2 |
| O=C1CS[C@@]2(O)C[C@@H]12 | 109 ± 2 |

| isomer | energy |
|---|---|
| CC(C)(C)CC(=O)O | 0 |
| COC(=O)C(C)(C)C | 44 ± 1 |
| CC(C)(C)C(=O)CO | 84 ± 1 |
| CC(C)(C)/C(O)=C\O | 158 ± 1 |
| CC(C)(C)C1(O)CO1 | 166 ± 1 |